Calculated relative energies of isomers, kcal/mol (electronic energies, gas phase; best shapes found; from a machine-learned potential)

| isomer | energy |
|---|---|
| N=C(F)C(=C=O)[C@H]1C[C@H]1C=O | 0.0 |
| O=C1ON=C(F)[C@]12C[C@@H]1C[C@@H]12 | 24.8 ± 0.8 |
| C=C1CON=C(F)C(=C=O)C1 | 33.0 ± 0.8 |
| O=CC1=C/C/C=C\O/N=C\1F | 36.5 ± 0.8 |
| O=C=C1C(F)=NOC[C@@H]2C[C@H]12 | 41.1 ± 0.8 |
| O=CC1=C\C=C/CO/N=C\1F | 60.7 ± 0.8 |
| O=CC1=C\C/C=C/O/N=C\1F | 87.3 ± 0.8 |

| isomer | energy |
|---|---|
| CC(Cl)C(=O)Cl | 0.0 |
| CC(=O)C(Cl)Cl | 8.2 ± 0.4 |
| CC(O)=C(Cl)Cl | 15.4 ± 0.4 |
| C=C(O)C(Cl)Cl | 18.9 ± 0.4 |
| C[C@@]1(Cl)O[C@H]1Cl | 26.6 ± 0.4 |

| isomer | energy |
|---|---|
| C[C@H](C[C@@H](C)Cl)S[SiH3] | 0.0 |
| C[C@@H](Cl)C[C@H](S)C[SiH3] | 16.1 ± 0.6 |
| C[C@@H](Cl)C[C@@H]([SiH3])CS | 18.3 ± 0.6 |

| isomer | energy |
|---|---|
| NC(Cl)CCl | 0.0 |
| NCC(Cl)Cl | 5.8 ± 0.3 |
| [NH3+]C[C-](Cl)Cl | 65.2 ± 0.4 |